Calculated reactions, lowest barriers found (gas phase, electronic energies; products apart; machine-learned potential, ±3 kJ/mol)

CN(SN)C1(CCl)C=C1O

| product | reaction energy (kJ/mol) | barrier (kJ/mol) |
|---|---|---|
| CN(SN)/C(=C/[C]O)CCl | +29 | 106 |
| CNC1(CCl)C=C1O.N=S | +169 | 214 |
| CN(SN)C(C=C=O)CCl | -144 | 259 |
| CN(SN)C1(CCl)CC1=O | -71 | 286 |

CC(O)(Cl)C1=C(N)N1

| product | reaction energy (kJ/mol) | barrier (kJ/mol) |
|---|---|---|
| C/C(O)=C1N=C\1N.Cl | -20 | 32 |
| CC(O)(Cl)C(=N)[C]N | -92 | 64 |
| C/C(Cl)=C1N=C\1N.O | -52 | 183 |